Calculated relative energies of isomers, kcal/mol (gas phase, electronic energies; best shapes found; ±0.6 kcal/mol)

CB1OCC(C)=C1O < CB1OCC(C)C1=O < C=C(C)C(=O)B(C)O < C/C=C/OB(C)C=O ≈ CBOCC(C)=C=O < C=CCOB(C)C=O < C[BH-]1[O+]=CC(C)C1=O
0, 2, 5, 26, 26, 28, 38

C[C@@H]1C[C@H]2N=CC[C@H]2O1 < CC1=C[C@H]2NCC[C@H]2O1 < CC(=O)C/C=C\CC=N < C/C=C\CC(=O)CC=N < C[C@@H]1C=C[C@@H](CC=N)O1 < C=CN[C@H]1C=CO[C@@H]1C
0, 5, 16, 17, 18, 23